Calculated reactions, lowest barriers found (gas phase, no zero-point energy; products apart; closed-shell steps only)

From C#CC(C=O)/C=C/Cl
→ Cl/C=C/c1ccoc1: ΔE -158 ± 2 kJ/mol; activation energy 230 ± 2 kJ/mol
→ Cl/C=C/C1=C=COC1: ΔE 111 ± 2 kJ/mol; activation energy 245 ± 2 kJ/mol
→ C#CC(/C=C/Cl)=C/O: ΔE -6 ± 2 kJ/mol; activation energy 268 ± 2 kJ/mol
→ C#CCl.C=C=CC=O: ΔE 161 ± 2 kJ/mol; activation energy 303 ± 2 kJ/mol

From O=CC/C=C/CCl
→ O[C@@H]1C[C@@H]1/C=C\Cl: ΔE 69 ± 2 kJ/mol; activation energy 232 ± 2 kJ/mol
→ C=C/C=C\C=O.Cl: ΔE 54 ± 2 kJ/mol; activation energy 241 ± 2 kJ/mol
→ O/C=C/C=C/CCl: ΔE 12 ± 2 kJ/mol; activation energy 279 ± 2 kJ/mol
→ C#CCCl.C=CO: ΔE 198 ± 2 kJ/mol; activation energy 306 ± 2 kJ/mol
→ C=C=CCC=O.Cl: ΔE 123 ± 2 kJ/mol; activation energy 320 ± 2 kJ/mol

From C=CC(Cl)C=O
→ ClC1C=CCO1: ΔE -21 ± 2 kJ/mol; activation energy 194 ± 2 kJ/mol
→ O=C/C=C/CCl: ΔE -20 ± 2 kJ/mol; activation energy 217 ± 9 kJ/mol
→ C=C/C(Cl)=C\O: ΔE 16 ± 2 kJ/mol; activation energy 292 ± 2 kJ/mol
→ O[C@@H]1C=C[C@H]1Cl: ΔE 56 ± 2 kJ/mol; activation energy 381 ± 2 kJ/mol